Easiest reactions found, calculated (gas phase, electronic energies; relative to separate molecules; machine-learned potential)

product, barrier, reaction energy (kJ/mol)

C#CCNC(C)=O.C=CC=C
CC(=O)NCC1=CCC=CC1	98 ± 3	-258 ± 3
C=C=CCC(=C)CNC(C)=O	176 ± 3	-110 ± 3

---

C=CC=C.NC(=O)COC(F)(F)F
C=CC(C)O/C(N)=C\OC(F)(F)F	206 ± 4	+61 ± 4
C=CCCOC(=N)COC(F)(F)F	208 ± 4	+3 ± 4
C/C=C\CNC(=O)COC(F)(F)F	227 ± 4	-70 ± 4
C=C=CCC(N)(O)COC(F)(F)F	246 ± 4	+50 ± 4

---

C=CC=C.CC(=O)NC(=O)O
C=CC(C)OC(=O)NC(C)=O	157 ± 3	-36 ± 3
CC1(NC(=O)O)CC=CCO1	158 ± 3	-50 ± 3
CC(=O)NC1(O)CC=CCO1	199 ± 3	-26 ± 3
C=CCCOC(=C)NC(=O)O	222 ± 3	+37 ± 3
C/C=C\CCC(=O)NC(=O)O	243 ± 9	-66 ± 3
C=CCCO/C(O)=N\C(C)=O	257 ± 3	+52 ± 3
CC(=O)C/C=C\CNC(=O)O	262 ± 3	-46 ± 3